Reactions found by calculation (gas phase, no zero-point energy; products apart)

C[C@@H](F)[C@:1]1(C)[NH:2][C:3]1=O>>CC(F)[C:1](C)=[NH:2].[O+]#[C-:3]
broken C1–C3, N2–C3
barrier 131 ± 2 kJ/mol   ΔE = -66 ± 2 kJ/mol

C[C@H](F)[C@@:1]1(C)[NH:2][C:3]1=O>>C[C@H](F)[C@H:1](C)[N:2]=[C:3]=O
broken C1–C3, N2–H4; formed C1–H4
barrier 194 ± 2 kJ/mol   ΔE = -142 ± 2 kJ/mol

C[C@@]1([C@@H:2]([CH3:1])[F:3])NC1=O>>CC1([CH:2]=[CH2:1])NC1=O.[FH:3]
broken C1–H4, C2–F3; formed F3–H4
barrier 266 ± 2 kJ/mol   ΔE = 64 ± 2 kJ/mol

C[C@@H](F)[C@@]1(C)C(=[O:2])[NH:1]1>>C[C@@H](F)[C@@]1(C)C([OH:2])=[N:1]1
broken N1–H3; formed O2–H3
barrier 294 ± 2 kJ/mol   ΔE = 35 ± 2 kJ/mol

C[C@H](F)[C@@:1]1(C)[NH:2][C:3]1=O>>CC(F)/[C:1](C)=[N:2]\[CH:3]=O
broken C1–C3, N2–H4; formed C3–H4
barrier 357 ± 9 kJ/mol   ΔE = -77 ± 2 kJ/mol